Computed reactions and their energies (gas phase, electronic energies; products apart; closed-shell steps only; from a machine-learned potential, ±0.7 kcal/mol)

product, reaction energy (kcal/mol)

Start: N#CCc1ccno1
N#CCC(=O)C=C=N	-6
C1=NC1c1ccno1	41
N#C/C=C1\C=CNO1	21  ([1,5] hydrogen shift)

* * *

Start: C=CCc1cc(C(C)C)on1
C=CC1N/C1=C\C(=O)C(C)C	18
C=CCC1=CC(=C(C)C)[OH+][N-]1	71  ([1,3] hydrogen shift)

* * *

Start: CC#Cc1cc(C2CCC2)no1
C=C(CC)c1cc(C#CC)on1	-8

* * *

Start: FC(F)c1cc(C(F)F)on1
O=C(C=C=NC(F)F)C(F)F	-1
O=C(/C=C1\NC1(F)F)C(F)F	17
FC(F)C1=NO[C@]2(F)[C@@H](F)[C@H]12	39
FC(F)=C1C=C(C(F)F)[N-][OH+]1	83  ([1,3] hydrogen shift)
O/N=C(\C=C=C(F)F)C(F)F	50

* * *

Start: Cc1cc(CC(=O)O)no1
CC(=O)/C=C1/CC(=O)ON1	21
Cc1cc(C=C(O)O)no1	13  ([1,3] hydrogen shift)
Cc1cc(C=C=O)no1.O	35  (loss of water)
Cc1cc(C)on1.O=C=O	-7  (loss of carbon dioxide)
C=C=C/C(CC(=O)O)=N\O	45
CC1=C=C(CC(=O)O)NO1	57

* * *

Start: NC(=O)c1cc([SiH3])no1
N=C(O)c1cc([SiH3])no1	12  ([1,3] hydrogen shift)
N=C=O.[SiH3]c1ccon1	18  (loss of isocyanic acid)
NC(=O)C1C=C2[SiH2]N2O1	53

* * *

Start: C#Cc1ccno1
C#CC(=O)C=C=N	-2
C1=C=CON=CC=1	70  ([1,3] shift of a group)

* * *

Start: FC(F)(F)c1ccno1
N=C=CC(=O)C(F)(F)F	-4
FC1=CC=NOC1(F)F	23